Computed reactions, easiest found (gas phase, no zero-point energy; relative to separate molecules; products apart, ions in contact; closed-shell steps only)

Reactant: C#C/N=C(/C)F.CC(C)C(N)O
Product: C#C/N=C(/C)OC(N)C(C)C.F
Barrier: 183 ± 4 kJ/mol
Reaction energy: -40 ± 4 kJ/mol

Reactant: C#C/N=C(/C)F.CC(C)C(N)O
Product: CC(C)[C@@H](N)OC=C=N[C@@H](C)F
Barrier: 243 ± 4 kJ/mol
Reaction energy: -67 ± 4 kJ/mol

Reactant: C#C/N=C(/C)F.CC(C)C(N)O
Product: C=C(/N=C(/C)F)C(C)(C)C(N)O
Barrier: 295 ± 9 kJ/mol
Reaction energy: -179 ± 4 kJ/mol

Reactant: CC(=O)C/C(N)=C(\O)F
Product: CC(=O)CC(N)C(=O)F
Barrier: 148 ± 3 kJ/mol
Reaction energy: -84 ± 3 kJ/mol

Reactant: CC(=O)C/C(N)=C(\O)F
Product: C[C@@]1(O)CC(=N)[C@]1(O)F
Barrier: 212 ± 3 kJ/mol
Reaction energy: 52 ± 3 kJ/mol

Reactant: CC(=O)C/C(N)=C(\O)F
Product: CC(=O)CC(N)=C=O.F
Barrier: 227 ± 3 kJ/mol
Reaction energy: 72 ± 3 kJ/mol

Reactant: CC(=O)C/C(N)=C(\O)F
Product: C=C(N)C(O)F.C=C=O
Barrier: 251 ± 3 kJ/mol
Reaction energy: 105 ± 3 kJ/mol

Reactant: C=CCC(C)F.CC/C(F)=N/C
Product: C=N[C@@](F)(CC)[C@H](C)C[C@@H](C)F
Barrier: 145 ± 4 kJ/mol
Reaction energy: -84 ± 4 kJ/mol

Reactant: CCOC1=CN(S)C(C)O1
Product: C/C=[N+](S)\C=C(/[O-])OCC
Barrier: 83 ± 3 kJ/mol
Reaction energy: 10 ± 3 kJ/mol

Reactant: CCOC1=CN(S)C(C)O1
Product: CCOc1cnc(C)o1.S
Barrier: 140 ± 9 kJ/mol
Reaction energy: -80 ± 3 kJ/mol

Reactant: CCOC1=CN(S)C(C)O1
Product: C/C=[N+](/[S-])CC(=O)OCC
Barrier: 156 ± 3 kJ/mol
Reaction energy: -70 ± 3 kJ/mol

Reactant: CCOC1=CN(S)C(C)O1
Product: CCO[C@@H]1C=[N+]([S-])[C@H](C)O1
Barrier: 216 ± 3 kJ/mol
Reaction energy: -28 ± 3 kJ/mol

Reactant: CCOC1=CN(S)C(C)O1
Product: CCOC1[CH-][N+](S)=C(C)O1
Barrier: 275 ± 3 kJ/mol
Reaction energy: 128 ± 3 kJ/mol

Reactant: CC1CC[N+](=O)O1
Product: C=C.CC=O.N#[O+]
Barrier: 180 ± 2 kJ/mol
Reaction energy: 82 ± 2 kJ/mol

Reactant: CC1CC[N+](=O)O1
Product: C=[N+]=O.CCC=O
Barrier: 337 ± 2 kJ/mol
Reaction energy: 112 ± 2 kJ/mol

Reactant: CC1CC[N+](=O)O1
Product: C=CC(C)O.N#[O+]
Barrier: 431 ± 9 kJ/mol
Reaction energy: 56 ± 2 kJ/mol

Reactant: C=C(N)C1=CC=C=NC1
Product: C=C(N)C(=C)/C=C\C#N
Barrier: 48 ± 9 kJ/mol
Reaction energy: -176 ± 3 kJ/mol

Reactant: C=C(N)C1=CC=C=NC1
Product: NC1=C2CN=C=CC2C1
Barrier: 167 ± 3 kJ/mol
Reaction energy: 33 ± 3 kJ/mol

Reactant: C=C(N)C1=CC=C=NC1
Product: C=C(N)c1cccnc1
Barrier: 225 ± 3 kJ/mol
Reaction energy: -301 ± 3 kJ/mol

Reactant: C=C(C)C(C)(O)C(C)C
Product: C=C(C)C(C)=O.CCC
Barrier: 354 ± 2 kJ/mol
Reaction energy: 31 ± 2 kJ/mol

Reactant: C=C(C)C(C)(O)C(C)C
Product: C.C=C(C)C(=O)C(C)C
Barrier: 374 ± 2 kJ/mol
Reaction energy: 21 ± 2 kJ/mol

Reactant: C=C(C)C(C)(O)C(C)C
Product: C[C@@H]1CC[C@@H](C)C1(C)O
Barrier: 436 ± 2 kJ/mol
Reaction energy: -64 ± 2 kJ/mol

Reactant: C#CC(N)=C=O.C#CC(O)SC
Product: C#CC1=C([O-])C=C(C(O)SC)[NH2+]1
Barrier: 67 ± 4 kJ/mol
Reaction energy: -163 ± 4 kJ/mol

Reactant: C#CC(N)=C=O.C#CC(O)SC
Product: C#C/C(N)=C/[O-].C#CC(O)[S+]=C
Barrier: 167 ± 9 kJ/mol
Reaction energy: 107 ± 9 kJ/mol

Reactant: CC(C)=NO.F[C@@H]1C[C@@H]1[SiH3]
Product: CC(C)N(O)[SiH2][C@H]1C[C@H]1F
Barrier: 203 ± 3 kJ/mol
Reaction energy: -95 ± 3 kJ/mol

Reactant: CC(P)Br.CCOC(N)=S
Product: CCO[C@@](N)(S)P[C@H](C)Br
Barrier: 212 ± 3 kJ/mol
Reaction energy: 17 ± 3 kJ/mol

Reactant: CC(P)Br.CCOC(N)=S
Product: CCO[C@@H](N)SP[C@@H](C)Br
Barrier: 256 ± 3 kJ/mol
Reaction energy: -39 ± 3 kJ/mol

Reactant: CC(P)Br.CCOC(N)=S
Product: CCO[C@@H](N)SP[C@H](C)Br
Barrier: 261 ± 3 kJ/mol
Reaction energy: -38 ± 3 kJ/mol

Reactant: CC(P)Br.CCOC(N)=S
Product: CCOPC(C)Br.NC=S
Barrier: 290 ± 3 kJ/mol
Reaction energy: -11 ± 3 kJ/mol

Reactant: Cc1csc(=O)[nH]1.FC1=COC1
Product: Cc1csc(O[C@@H]2OC[C@H]2F)n1
Barrier: 120 ± 4 kJ/mol
Reaction energy: -98 ± 4 kJ/mol

Reactant: Cc1csc(=O)[nH]1.FC1=COC1
Product: Cc1csc(OC2(F)COC2)n1
Barrier: 140 ± 4 kJ/mol
Reaction energy: -97 ± 4 kJ/mol

Reactant: Cc1csc(=O)[nH]1.FC1=COC1
Product: C=C1NC(=O)S[C@@H]1[C@@H]1OC[C@H]1F
Barrier: 143 ± 4 kJ/mol
Reaction energy: -132 ± 4 kJ/mol

Reactant: Cc1csc(=O)[nH]1.FC1=COC1
Product: Cc1csc(O)n1.FC1=COC1
Barrier: 146 ± 4 kJ/mol
Reaction energy: 34 ± 4 kJ/mol

Reactant: Cc1csc(=O)[nH]1.FC1=COC1
Product: CC1=NC(=O)SC1C1(F)COC1
Barrier: 192 ± 4 kJ/mol
Reaction energy: -123 ± 4 kJ/mol

Reactant: C[C@H]1[C@H](C)COC(=S)[C@@H]1F
Product: C=C(C)[C@H](C)[C@@H](F)C(=O)S
Barrier: 239 ± 3 kJ/mol
Reaction energy: 11 ± 3 kJ/mol

Reactant: C[C@H]1[C@H](C)COC(=S)[C@@H]1F
Product: C[C@H]1[C@H]2CO[C@](S)(C2)[C@@H]1F
Barrier: 303 ± 3 kJ/mol
Reaction energy: 0 ± 3 kJ/mol

Reactant: C[C@H]1[C@H](C)COC(=S)[C@@H]1F
Product: C[C@@H]([C@H](C)C=O)[C@@H](F)C=S
Barrier: 308 ± 3 kJ/mol
Reaction energy: 56 ± 3 kJ/mol

Reactant: C[C@H]1[C@H](C)COC(=S)[C@@H]1F
Product: C=C[C@H](C)[C@@H](F)C(=S)OC
Barrier: 523 ± 3 kJ/mol
Reaction energy: 77 ± 3 kJ/mol